Computed reactant, transition state and product (electronic energies, gas phase; machine-learned potential, ±3 kJ/mol)

C[C@@](O)(F)SC[C@H]1CO1 → CC(=O)SCC1CO1.F (loss of hydrogen fluoride)

Start (Å)
C 0.669 -0.175 2.602
C -0.584 -0.273 1.776
O -1.502 -1.038 2.453
F -1.091 1.007 1.605
S -0.358 -1.009 0.124
C 0.485 0.347 -0.734
C 0.666 -0.057 -2.167
C -0.315 0.322 -3.178
O 0.937 1.010 -3.072
H 0.422 0.287 3.555
H 1.068 -1.171 2.768
H 1.410 0.433 2.090
H -2.272 -1.153 1.887
H 1.454 0.530 -0.272
H -0.122 1.247 -0.675
H 1.265 -0.945 -2.339
H -1.177 0.902 -2.873
H -0.431 -0.281 -4.068

Saddle point (Å), 158 kJ/mol above the start
C 0.374 0.223 2.350
C -0.671 -0.590 1.667
O -1.505 -1.315 2.360
F -2.077 0.757 1.838
S -0.535 -1.070 0.024
C 0.667 0.100 -0.663
C 0.898 -0.284 -2.097
C 0.002 0.198 -3.145
O 1.294 0.784 -2.949
H -0.002 0.503 3.328
H 1.262 -0.405 2.466
H 0.634 1.112 1.786
H -2.160 -0.441 2.419
H 1.597 0.060 -0.100
H 0.246 1.103 -0.616
H 1.436 -1.211 -2.261
H -0.833 0.831 -2.869
H -0.105 -0.372 -4.057

Product (Å), -26 kJ/mol from the start
C -0.128 0.711 1.974
C -0.961 -0.404 1.412
O -1.863 -0.940 2.027
F -2.262 0.034 4.425
S -0.655 -0.998 -0.218
C 0.728 0.012 -0.817
C 1.170 -0.574 -2.129
C 0.598 -0.097 -3.385
O 1.906 0.312 -2.964
H -0.518 0.983 2.950
H 0.907 0.386 2.072
H -0.145 1.574 1.310
H -2.202 -0.388 3.590
H 1.548 -0.014 -0.102
H 0.413 1.042 -0.973
H 1.561 -1.584 -2.088
H -0.153 0.682 -3.355
H 0.580 -0.752 -4.246

Changing bonds at start, saddle and product (Å; atoms numbered as listed): C2–F4 1.39, 1.95, 3.31; O3–H13 0.96, 1.09, 1.69; F4–H13 2.48, 1.33, 0.94


C[Si](C)(Cl)CC(F)F.[Br-] → C[Si](C)(Br)CC(F)F.[Cl-] (substitution at silicon)

Start (Å)
C -0.060 0.207 1.508
Si 0.034 0.329 -0.380
C -0.317 -1.276 -1.211
C 1.658 1.079 -0.819
Cl -1.490 1.673 -0.832
C -1.385 -0.168 2.086
F -1.693 -1.466 1.798
F -1.368 -0.087 3.459
H 0.204 1.191 1.903
H 0.686 -0.504 1.871
H 0.385 -2.036 -0.859
H -0.164 -1.144 -2.287
H -1.329 -1.621 -1.006
H 1.735 1.127 -1.910
H 2.470 0.445 -0.455
H 1.770 2.075 -0.387
H -2.210 0.452 1.741
Br 1.243 0.075 -4.338

Saddle point (Å), 63 kJ/mol above the start
C -0.389 0.186 1.172
Si 0.145 0.331 -0.689
C 0.487 -1.538 -0.892
C 1.853 1.103 -0.674
Cl -1.087 2.281 -0.674
C -1.831 -0.072 1.435
F -2.212 -1.302 0.959
F -2.101 -0.120 2.791
H -0.143 1.136 1.649
H 0.183 -0.613 1.652
H 1.034 -1.909 -0.019
H 1.063 -1.740 -1.793
H -0.449 -2.097 -0.960
H 2.314 1.001 -1.657
H 2.478 0.576 0.052
H 1.816 2.160 -0.412
H -2.495 0.672 1.003
Br -0.502 0.293 -3.060

Product (Å), +30 kJ/mol from the start
C -0.571 0.105 1.035
Si 0.383 -0.104 -0.567
C 1.007 -1.864 -0.660
C 1.775 1.106 -0.684
Cl -0.861 3.280 0.193
C -2.059 0.053 0.939
F -2.476 -1.161 0.438
F -2.623 0.129 2.187
H -0.324 1.100 1.412
H -0.245 -0.668 1.738
H 1.670 -2.069 0.184
H 1.564 -2.035 -1.583
H 0.175 -2.568 -0.622
H 2.309 1.008 -1.629
H 2.481 0.944 0.135
H 1.349 2.109 -0.592
H -2.475 0.851 0.331
Br -0.915 0.132 -2.374

Changing bonds at start, saddle and product (Å; atoms numbered as listed): Si2–Cl5 2.08, 2.31, 3.68; Si2–Br18 4.15, 2.46, 2.24